[4+2] cycloaddition: 6 computed examples (gas phase, no zero-point energy; relative to separate molecules; ±0.8 kcal/mol)

reaction energy, barrier in kcal/mol
N=C/C=C/CN.O=C/N=C1\CS1 | N=C[C@@H]1OC=N[C@]2(CS2)[C@H]1CN | -33 | 26
C=C(C)OC#N.Cc1cc(Cl)sn1 | CC1=C[C@@]2(Cl)SN1C[C@@]2(C)OC#N | 8 | 42
Fc1ncon1.N=C1CSC1 | FC1=NC2NC3(CSC3)N1O2 | 9 | 25
CC/C=C/C=N.S=C1C=CPC1 | CC[C@@H]1C=CN[C@]2(C=CPC2)S1 | -24 | 13
C1=CC2(CN2)N1.C1=CC2=C(C1)C2 | C1=C2C[C@@]23C[C@H]1[C@H]1[C@@H]3N[C@]12CN2 | -49 | 13
C=CC1=NON1C.O=C1NCC1=S | CN1ON2SC3(CC=C12)CNC3=O | -14 | 11